Computed activation energies (gas phase, no zero-point energy; relative to separate molecules; closed-shell steps only)

Reactions of O=NC1=CC1=O.OC1=C(Cl)SC1

| product | barrier (kJ/mol) | kind |
|---|---|---|
| O=C=C(N=O)[C@H]1[C@@]2(Cl)SC[C@@]12O | 52 ± 4 |  |
| O=NC1=C[C@]1(O)[C@@]1(Cl)SCC1=O | 78 ± 4 | addition |

---

Reactions of O=C=CCCCl

| product | barrier (kJ/mol) | kind |
|---|---|---|
| O=C(Cl)C1CC1 | 235 ± 9 |  |
| C=CC=C=O.Cl | 258 ± 2 | loss of hydrogen chloride |
| O=C[C@H]1C[C@H]1Cl | 266 ± 9 |  |
| O=C/C=C/CCl | 304 ± 2 | [1,3] hydrogen shift |
| C#CO.C=CCl | 325 ± 2 |  |
| OC#CCCCl | 386 ± 2 |  |

---

Reactions of N#CCC(=O)C(=O)CO

| product | barrier (kJ/mol) | kind |
|---|---|---|
| N#C/C=C1/OC1(O)CO | 206 ± 3 |  |
| C=O.N#CCC(O)=C=O | 233 ± 3 | loss of formaldehyde |
| N#C/C=C(\O)C(=O)CO | 289 ± 3 | [1,3] hydrogen shift |
| CC#N.O=C1COC1=O | 313 ± 3 |  |
| N=C=CC(=O)C(=O)CO | 341 ± 3 |  |